[R]C1=CC(=O)NC1=O with hydrogen cyanide ([4+2] cycloaddition): calculated barriers against R (gas phase, electronic energies; relative to separate molecules; closed-shell steps only; lowest routes found; machine-learned potential, ±0.9 kcal/mol)

R = cyano: C#N.N#CC1=CC(=O)NC1=O → N#CC12C=C(NC1=O)OC=N2

barrier, reaction energy (kcal/mol)
R = cyano, 77.5, +69.0
R = isopropenyl, 76.2, +68.9
R = H, 74.7, +66.2
R = oxiranyl, 73.4, +65.6
R = dimethylamino, 71.9, +71.2
R = trifluoromethyl, 73.6, +64.2
R = propargyl, 74.5, +65.4
R = chloromethyl, 73.0, +64.7
R = trifluoromethoxy, 72.3, +64.3
R = isopropyl, 72.7, +65.2
R = hydroxymethyl, 74.4, +66.3
R = dihydroxyboryl, 77.0, +70.2